Computed reactions, easiest found (gas phase, no zero-point energy; relative to separate molecules; products apart, ions in contact; closed-shell steps only; machine-learned potential)

product, reaction energy, barrier (kcal/mol)

Start: CONCCO.O=C1OCCS1
CON(CCO)C1(O)OCCS1	0 ± 1	41 ± 1  (addition)
CONCCOC(=O)OCCS	-11 ± 1	45 ± 1
CON(CCO)C(=O)SCCO	-9 ± 1	46 ± 1

Start: CC#CC1(O)CC1
C=C=C=C(O)CC	-4 ± 1	71 ± 1
CC(O)=C=C1CC1	8 ± 1	74 ± 1  ([1,3] shift of a group)
C=C=C=C1CC1.O	32 ± 1	76 ± 1  (loss of water)
C/C=C1/OC12CC2	16 ± 1	80 ± 1
C=CC1=C(O)CC1	-19 ± 1	81 ± 1

Start: BO.CC#CCBr
C/C=C(/BO)CBr	-50 ± 1	13 ± 1  (addition)
OBCC#CCBr.[H][H]	3 ± 1	45 ± 1

Start: C/C=C(/CCCC)SC
C.C=CC(=S)CCCC	14 ± 1	68 ± 1  (loss of methane)
CC=C=CCCC.CS	35 ± 1	85 ± 1  (loss of methanethiol)
CCC1(SC)CCCC1	-14 ± 1	97 ± 1

Start: C=[N+](C)[O-].NC(=O)CBr
CN(O)COC(=N)CBr	-2 ± 1	6 ± 1  (addition)
CN1COC(N)(CBr)O1	-6 ± 1	19 ± 1  ([3+2] cycloaddition)
C=[N+](C)OCC(N)=O.[Br-]	1 ± 1	24 ± 1  (substitution at carbon)
CN(O)CNC(=O)CBr	-19 ± 1	28 ± 1  (addition)
C=[N+]([O-])CC(N)(O)CBr	-4 ± 1	38 ± 1  (addition)

Start: CCN=C=C=C1C(C)N1C
CCN=C=C1/C(=N/C)C1C	-8 ± 1	41 ± 2  ([1,3] shift of a group)

Start: BrCC1CO1
BrC1COC1	1 ± 1	54 ± 1
O=CCCBr	-22 ± 1	60 ± 2
CC(=O)CBr	-27 ± 1	62 ± 2
OC/C=C/Br	-8 ± 1	65 ± 1
OC/C=C\Br	-8 ± 1	65 ± 1
C=COCBr	-4 ± 1	67 ± 1
BrC1CCO1	-3 ± 1	70 ± 1
Br.C=C1CO1	27 ± 1	73 ± 2  (loss of hydrogen bromide)
BrOC1CC1	29 ± 1	85 ± 1

Start: C=CC(=C)OC.CC(=O)OCBr
COC1=CCC(C)(OCBr)OC1	-10 ± 1	42 ± 1  ([4+2] cycloaddition)
CO/C(C)=C/CCC(=O)OCBr	-17 ± 1	50 ± 1  (addition)
C=C(CCOC(=C)OCBr)OC	12 ± 1	53 ± 1  (addition)
C=CC(CCBr)(OC)OC(C)=O	-21 ± 1	56 ± 1

Start: BrCC1CO1.Cl
OCC(Cl)CBr	-31 ± 1	34 ± 1
OC(CCl)CBr	-32 ± 1	36 ± 1
COC(Cl)CBr	-23 ± 1	54 ± 1
ClCOCCBr	-22 ± 1	60 ± 1

Start: CBr.O=CO
COC(O)Br	8 ± 1	65 ± 1
Br.COC=O	6 ± 1	67 ± 1
OC(O)CBr	-2 ± 1	80 ± 1  (addition)
O.O=CCBr	11 ± 1	80 ± 1

Start: CC(=O)CCBr.O
CC(O)(O)CCBr	-9 ± 1	35 ± 1  (addition)
CC(=O)O.CCBr	-10 ± 1	69 ± 1
C.O=C(O)CCBr	-11 ± 1	71 ± 1

Start: C=CC=C.CC(=O)OCBr
CC1(OCBr)CC=CCO1	-10 ± 1	37 ± 1  ([4+2] cycloaddition)
C=CC(C)OC(=C)OCBr	13 ± 1	44 ± 1  (addition)
C=CCCOC(=C)OCBr	18 ± 1	51 ± 1  (addition)
C=C=CCC(C)(O)OCBr	11 ± 1	52 ± 1  (addition)
C/C=C\CC(Br)OC(C)=O	-25 ± 1	54 ± 2  (addition)
Br.C=C/C=C\COC(C)=O	-6 ± 1	55 ± 1
C=CC(C)CC(=O)OCBr	-20 ± 1	56 ± 2  (addition)
C=C[C@@H](C)[C@H](Br)OC(C)=O	-24 ± 1	56 ± 2  (addition)
C=C[C@@H](C)[C@@H](Br)OC(C)=O	-25 ± 1	88 ± 1  (addition)